Computed reactant, transition state and product (electronic energies, gas phase; ±0.7 kcal/mol)

C#CCSSCCC(=O)O → C#CCSSCC.O=C=O (loss of carbon dioxide)

Reactant (Å):
C -0.60 -0.20 0.90
S 1.16 0.18 1.18
S 1.85 0.65 -0.67
C 2.39 -0.96 -1.32
C -1.43 0.94 0.33
C -1.76 2.05 1.31
O -2.88 2.48 1.45
O -0.74 2.57 2.02
C 1.30 -1.88 -1.61
C 0.39 -2.63 -1.85
H -0.96 -0.51 1.89
H -0.64 -1.06 0.24
H 2.94 -0.72 -2.23
H 3.09 -1.40 -0.61
H -0.90 1.37 -0.52
H -2.38 0.56 -0.03
H 0.09 2.11 1.80
H -0.41 -3.30 -2.06

Transition state (Å), 75.9 kcal/mol above it:
C -0.34 -0.30 1.05
S 1.39 0.24 1.11
S 1.80 0.75 -0.81
C 2.38 -0.82 -1.53
C -1.32 0.78 0.57
C -1.85 2.46 1.33
O -2.61 3.03 0.65
O -1.21 2.50 2.42
C 1.34 -1.82 -1.70
C 0.47 -2.64 -1.84
H -0.55 -0.62 2.08
H -0.41 -1.17 0.41
H 2.80 -0.54 -2.50
H 3.19 -1.20 -0.91
H -1.01 1.15 -0.40
H -2.33 0.36 0.51
H -0.94 1.46 1.74
H -0.29 -3.37 -1.98

Product (Å), at -9.4 kcal/mol:
C -0.27 -0.57 0.93
S 1.47 -0.05 0.99
S 1.89 0.48 -0.92
C 2.49 -1.08 -1.65
C -1.22 0.55 0.57
C -2.28 3.90 2.08
O -2.87 3.96 1.09
O -1.69 3.85 3.08
C 1.46 -2.09 -1.84
C 0.61 -2.93 -1.99
H -0.45 -0.94 1.95
H -0.35 -1.41 0.25
H 2.92 -0.79 -2.61
H 3.30 -1.46 -1.02
H -0.99 0.94 -0.42
H -2.25 0.19 0.56
H -1.14 1.36 1.29
H -0.14 -3.67 -2.14

Bond lengths, start to saddle to product (Å; atoms in order): C5-C6 1.52, 1.91, 3.83; O8-H17 0.97, 1.27, 3.12; C5-H17 2.41, 1.40, 1.09